Calculated reaction path (electronic energies, gas phase; machine-learned potential, ±0.6 kcal/mol)

CC1(O/C=C\O)CCCO1 → C=C1CCCO1.O=CCO

22
reactant, positions in Å
C 0.086 -1.300 -1.427
C -0.295 -0.254 -0.407
O 0.875 0.371 0.144
C 1.696 -0.461 0.873
C 3.005 -0.219 0.864
O 3.583 0.771 0.130
C -1.166 0.900 -0.918
C -2.256 1.055 0.157
C -1.751 0.162 1.285
O -1.030 -0.873 0.615
H 0.672 -2.088 -0.957
H -0.815 -1.737 -1.851
H 0.677 -0.846 -2.219
H 1.233 -1.234 1.465
H 3.701 -0.784 1.462
H 2.869 1.210 -0.347
H -1.589 0.655 -1.889
H -0.555 1.793 -1.024
H -3.210 0.682 -0.210
H -2.392 2.085 0.475
H -1.083 0.705 1.957
H -2.537 -0.314 1.864

22
transition state, 44.9 kcal/mol above the reactant
C 0.431 -1.307 -1.052
C -0.557 -0.473 -0.537
O 0.852 0.662 1.241
C 1.702 -0.247 1.407
C 2.659 -0.491 0.414
O 2.878 0.500 -0.513
C -0.948 0.912 -0.972
C -2.256 1.142 -0.203
C -2.138 0.152 0.945
O -1.389 -0.951 0.389
H 1.470 -1.178 -0.259
H 0.250 -2.369 -0.923
H 0.840 -1.013 -2.011
H 1.599 -0.983 2.214
H 3.476 -1.186 0.536
H 2.221 1.176 -0.292
H -1.078 0.951 -2.052
H -0.182 1.626 -0.685
H -3.115 0.895 -0.824
H -2.362 2.164 0.150
H -1.552 0.554 1.770
H -3.082 -0.252 1.297

22
product, 10.3 kcal/mol relative to the reactant
C -0.066 -1.525 -1.389
C -0.818 -0.656 -0.714
O 1.142 0.986 1.308
C 1.588 -0.133 1.180
C 2.896 -0.375 0.487
O 3.457 0.815 0.013
C -1.177 0.757 -1.079
C -2.423 0.999 -0.228
C -2.110 0.155 0.996
O -1.381 -0.978 0.488
H 2.709 -1.073 -0.333
H 0.116 -2.519 -1.006
H 0.351 -1.242 -2.341
H 1.051 -1.009 1.567
H 3.567 -0.873 1.197
H 2.869 1.520 0.312
H -1.333 0.878 -2.147
H -0.373 1.425 -0.764
H -3.310 0.617 -0.732
H -2.581 2.046 0.018
H -1.472 0.692 1.698
H -2.987 -0.229 1.511

Bond lengths, start to saddle to product (Å; atoms in order): C1–H11 1.09, 1.31, 3.00; C2–O3 1.44, 2.54, 3.26; C5–H11 3.50, 1.53, 1.09


BC(CC)C(=C)SC → CCC1[BH-]2[S+](C)C21C

21
reactant, positions in Å
B -1.286 -0.788 -1.138
C -0.429 -0.186 0.028
C -0.653 1.274 0.394
C -1.950 1.449 1.170
C 0.768 -0.473 -0.855
C 0.939 0.152 -2.038
S 1.786 -1.868 -0.481
C 2.355 -1.411 1.168
H -1.840 -0.039 -1.882
H -1.356 -1.963 -1.297
H -0.374 -0.815 0.915
H -0.689 1.877 -0.514
H 0.188 1.645 0.986
H -2.803 1.125 0.571
H -1.940 0.852 2.083
H -2.110 2.489 1.450
H 0.288 0.959 -2.341
H 1.749 -0.125 -2.696
H 2.981 -0.525 1.131
H 1.518 -1.250 1.843
H 2.941 -2.253 1.531

21
transition state, 21.9 kcal/mol above the reactant
B -0.884 -0.905 -1.134
C -0.619 -0.272 0.290
C -0.936 1.153 0.689
C -2.346 1.269 1.253
C 0.575 -0.622 -0.548
C 0.461 0.102 -1.805
S 1.694 -1.937 -0.287
C 2.987 -1.084 0.643
H -0.877 0.038 -2.055
H -1.211 -1.920 -1.639
H -0.753 -0.979 1.105
H -0.836 1.823 -0.167
H -0.213 1.494 1.436
H -3.080 0.944 0.518
H -2.459 0.640 2.136
H -2.577 2.294 1.541
H 0.401 1.188 -1.797
H 0.995 -0.310 -2.652
H 3.444 -0.298 0.046
H 2.578 -0.666 1.560
H 3.740 -1.828 0.895

21
product, 0.5 kcal/mol relative to the reactant
B -0.538 -1.206 -0.629
C -0.275 0.053 0.272
C -1.210 1.233 0.092
C -2.365 1.183 1.084
C 0.648 -0.234 -0.893
C 1.290 0.693 -1.875
S 1.294 -1.851 -0.535
C 1.994 -1.898 1.136
H 0.567 1.453 -2.173
H -1.401 -1.796 -1.177
H 0.141 -0.001 1.277
H -1.604 1.229 -0.928
H -0.665 2.174 0.211
H -2.951 0.276 0.943
H -1.992 1.183 2.109
H -3.026 2.041 0.969
H 2.155 1.203 -1.449
H 1.607 0.162 -2.772
H 2.844 -1.222 1.191
H 1.246 -1.632 1.876
H 2.325 -2.920 1.300

Changing bonds at start, saddle and product (Å; atoms numbered as listed): B1–H9 1.19, 1.32, 3.27; B1–C5 2.10, 1.60, 1.56; B1–S7 3.32, 2.90, 1.94; C6–H9 2.79, 1.36, 1.09


F[B-](F)(F)[NH2+]Cc1ccccc1 → F.FB(F)NCc1ccccc1 (loss of hydrogen fluoride)

21
reactant, positions in Å
C -1.108 -0.796 0.510
N -0.062 -1.513 1.303
C -0.483 0.106 -0.515
C 0.097 1.321 -0.149
C 0.700 2.122 -1.112
C 0.724 1.722 -2.444
C 0.142 0.516 -2.816
C -0.457 -0.287 -1.853
H -1.714 -0.241 1.218
H -1.733 -1.536 0.012
H -0.407 -2.425 1.582
H 0.752 -1.672 0.714
H 0.082 1.629 0.886
H 1.150 3.059 -0.820
H 1.197 2.348 -3.188
H 0.152 0.202 -3.849
H -0.915 -1.225 -2.144
B 0.475 -0.816 2.724
F 0.072 -1.700 3.690
F 1.832 -0.740 2.582
F -0.134 0.404 2.828

21
transition state, 40.3 kcal/mol above the reactant
C -1.019 -0.801 0.485
N 0.023 -1.434 1.313
C -0.448 0.116 -0.564
C 0.107 1.347 -0.209
C 0.661 2.172 -1.178
C 0.663 1.780 -2.515
C 0.108 0.559 -2.876
C -0.443 -0.268 -1.903
H -1.677 -0.256 1.158
H -1.606 -1.583 0.005
H -0.365 -2.193 2.369
H 0.746 -1.859 0.747
H 0.102 1.659 0.827
H 1.088 3.124 -0.893
H 1.091 2.425 -3.268
H 0.101 0.251 -3.911
H -0.879 -1.217 -2.187
B 0.560 -0.736 2.536
F -0.230 -2.087 3.455
F 1.850 -0.876 2.804
F -0.072 0.352 2.961

21
product, 24.0 kcal/mol relative to the reactant
C -0.822 -0.654 0.676
N 0.314 -1.203 1.428
C -0.389 0.210 -0.479
C 0.073 1.507 -0.250
C 0.510 2.295 -1.306
C 0.489 1.794 -2.605
C 0.028 0.506 -2.841
C -0.410 -0.282 -1.781
H -1.425 -0.079 1.377
H -1.437 -1.479 0.318
H -0.622 -2.583 2.260
H 0.914 -1.803 0.882
H 0.082 1.902 0.759
H 0.861 3.300 -1.119
H 0.827 2.409 -3.428
H 0.003 0.115 -3.849
H -0.778 -1.283 -1.968
B 0.928 -0.520 2.499
F -1.208 -3.258 2.529
F 2.104 -0.905 2.959
F 0.322 0.492 3.095

Bond lengths, start to saddle to product (Å; atoms in order): N2–H11 1.01, 1.36, 1.86; B18–F19 1.37, 1.81, 3.47; H11–F19 2.28, 1.10, 0.93